Easiest reactions found, calculated (gas phase, electronic energies; reactants and products apart)

reactant: C=[B-]1C(C)=[O+]C(C)(C)C1C
product: C=C1OC(C)(C)C(C)B1C
barrier: 207 ± 3 kJ/mol
reaction energy: -84 ± 3 kJ/mol

reactant: C=[B-]1C(C)=[O+]C(C)(C)C1C
product: C=[B-]1C(=C)[OH+]C(C)(C)C1C
barrier: 340 ± 3 kJ/mol
reaction energy: 179 ± 3 kJ/mol

reactant: C=[B-]1C(C)=[O+]C(C)(C)C1C
product: CC[B-]1=C(C)[O+]=C(C)C1C
barrier: 392 ± 9 kJ/mol
reaction energy: 41 ± 3 kJ/mol


reactant: CC#CC(C)(Br)OC
product: Br.C=C(C#CC)OC
barrier: 129 ± 3 kJ/mol
reaction energy: 80 ± 3 kJ/mol

reactant: CC#CC(C)(Br)OC
product: COC(C)=C=C(C)Br
barrier: 137 ± 2 kJ/mol
reaction energy: -6 ± 2 kJ/mol

reactant: CC#CC(C)(Br)OC
product: Br.C=C=C=C(C)OC
barrier: 146 ± 3 kJ/mol
reaction energy: 108 ± 3 kJ/mol

reactant: CC#CC(C)(Br)OC
product: COC1(C)C(C)=C1Br
barrier: 198 ± 2 kJ/mol
reaction energy: 76 ± 2 kJ/mol

reactant: CC#CC(C)(Br)OC
product: C=O.CC=C=C(C)Br
barrier: 223 ± 2 kJ/mol
reaction energy: 61 ± 2 kJ/mol

reactant: CC#CC(C)(Br)OC
product: CBr.CC#CC(C)=O
barrier: 269 ± 3 kJ/mol
reaction energy: 10 ± 2 kJ/mol

reactant: CC#CC(C)(Br)OC
product: CC1=C(Br)C(C)CO1
barrier: 275 ± 2 kJ/mol
reaction energy: -131 ± 2 kJ/mol

reactant: CC#CC(C)(Br)OC
product: C=C(Br)C#CC.CO
barrier: 317 ± 2 kJ/mol
reaction energy: 87 ± 2 kJ/mol


reactant: C=C1C(=O)C1C.O=C(O)C[SiH3]
product: CC1=C(O[SiH2]CC(=O)O)C1C
barrier: 102 ± 3 kJ/mol
reaction energy: -191 ± 3 kJ/mol

reactant: C=C1C(=O)C1C.O=C(O)C[SiH3]
product: C=C1[C@H](C)[C@H]1O[SiH2]CC(=O)O
barrier: 123 ± 3 kJ/mol
reaction energy: -224 ± 3 kJ/mol

reactant: C=C1C(=O)C1C.O=C(O)C[SiH3]
product: C[C@H]1C(=O)[C@]1(C)OC(=O)C[SiH3]
barrier: 140 ± 3 kJ/mol
reaction energy: -94 ± 3 kJ/mol

reactant: C=C1C(=O)C1C.O=C(O)C[SiH3]
product: CC1C(O)=C1C[SiH2]CC(=O)O
barrier: 173 ± 3 kJ/mol
reaction energy: -121 ± 3 kJ/mol


reactant: C[C@]1(O)N=CCN[C@@H](BN)O1
product: CC(O)(O)/N=C\C/N=C/BN
barrier: 143 ± 3 kJ/mol
reaction energy: 16 ± 3 kJ/mol

reactant: C[C@]1(O)N=CCN[C@@H](BN)O1
product: CC(=O)/N=C\CNC(O)BN
barrier: 179 ± 3 kJ/mol
reaction energy: -17 ± 3 kJ/mol

reactant: C[C@]1(O)N=CCN[C@@H](BN)O1
product: CC(=O)O.NBC1N=CCN1
barrier: 219 ± 3 kJ/mol
reaction energy: -43 ± 3 kJ/mol

reactant: C[C@]1(O)N=CCN[C@@H](BN)O1
product: CC(=O)OC(BN)NCC=N
barrier: 235 ± 3 kJ/mol
reaction energy: -49 ± 3 kJ/mol

reactant: C[C@]1(O)N=CCN[C@@H](BN)O1
product: CC1=NC=CNC(BN)O1.O
barrier: 250 ± 3 kJ/mol
reaction energy: 12 ± 3 kJ/mol

reactant: C[C@]1(O)N=CCN[C@@H](BN)O1
product: C.NBC1NC=CN=C(O)O1
barrier: 329 ± 3 kJ/mol
reaction energy: 5 ± 3 kJ/mol

reactant: C[C@]1(O)N=CCN[C@@H](BN)O1
product: C.NBC1NCC=NC(=O)O1
barrier: 356 ± 3 kJ/mol
reaction energy: 1 ± 3 kJ/mol